Computed reactions and their energies (gas phase, no zero-point energy; relative to separate molecules; machine-learned potential, ±4 kJ/mol)

Reactions of NC1C=C(O)C1.O=C1NCCS1
* N[C@H]1C[C@](O)(OC2=NCCS2)C1, energy change -54 kJ/mol  (addition)